[1,4] hydrogen shift, calculated barrier and reaction energy (electronic energies, gas phase; closed-shell steps only)

barrier, reaction energy in eV
CC(=C=CF)OS → CC(/C=C/F)=[O+]/[S-]: 0.73 ± 0.02, -0.18 ± 0.02
NCC(O)=C=NN → NCC([O-])=C=[NH+]N: 1.41 ± 0.02, 0.38 ± 0.02
CNC(N)=C(O)O → C[NH2+]/C(N)=C(\[O-])O: 0.52 ± 0.02, 0.34 ± 0.02
O=C1S[C@@H]2C(=O)N[C@H]12 → [O-]C1=N[C@@H]2C(O)=[S+][C@H]12: 2.97 ± 0.02, 2.47 ± 0.02
N=C1O[C@@H](Br)CC[C@H]1S → [NH2+]=C1O[C@@H](Br)CC[C@H]1[S-]: 0.74 ± 0.03, 0.72 ± 0.03
O=NC(=O)C(=O)O → O=[NH+]C(=O)C(=O)[O-]: 1.43 ± 0.09, 1.17 ± 0.09